Calculated relative energies of isomers, kcal/mol (gas phase, no zero-point energy; best shapes found; from a machine-learned potential, ±0.6 kcal/mol)

FC1=NC=PC(=S)C1 < C=C1SC2N=C(F)P12 < FC12CC(=S)P1C=N2 < FC12CC(=S)N1C=P2
0.0, 16.6, 24.6, 32.1